Computed reactions and their energies (electronic energies, gas phase; products apart; closed-shell steps only)

C=CC(/C=C(/CC)[OH:1])=[N:2]\O → C=C/C(=C/C(CC)=[O:1])[NH:2]O ([1,5] hydrogen shift): broken O1–H3; formed N2–H3; ΔE 6.7 ± 0.7 kcal/mol

CC/C(O)=C/C(C=[CH2:1])=N/[OH:2] → CC/C(O)=C/C(=C/[CH3:1])N=[O:2] ([1,5] hydrogen shift): broken O2–H3; formed C1–H3; ΔE 19.1 ± 0.7 kcal/mol

C=CC(/C=[C:1](\[OH:2])[CH2:3]C)=N\O → C=C/C(C=[C:1]=[O:2])=N\O.C[CH3:3] (loss of ethane): broken C1–C3, O2–H4; formed C3–H4; ΔE 25.5 ± 0.7 kcal/mol

* * *

C=CC(=[O:1])[C:2](=O)[CH:3]=O → C=CC([OH:1])=[C:2]=O.[O+]#[C-:3] (loss of carbon monoxide): broken C2–C3, C3–H4; formed O1–H4; ΔE 12.2 ± 0.3 kcal/mol

C=[CH:1]C(C(=O)[CH:3]=[O:4])=[O:2] → C=[C:1]=C1C(=O)[CH:3]([OH:4])[O:2]1 (rearrangement): broken C1–H5; formed O2–C3, O4–H5; ΔE 28.9 ± 0.3 kcal/mol

C=[CH:1]C(C(=O)C=O)=[O:2] → C=[C:1]=C(C(=O)C=O)[OH:2] ([1,3] hydrogen shift): broken C1–H3; formed O2–H3; ΔE 15.3 ± 0.3 kcal/mol

* * *

C[C@@H]1[C@@:2](C)([C@@H:1](C)[SiH3])[CH2:3]1 → CC(/[C:2](C)=[C:1](/C)[SiH3])[CH3:3] (rearrangement): broken C1–H4, C2–C3; formed C3–H4; ΔE -7.6 ± 0.6 kcal/mol

C[C@@H]([SiH3])[C@:1]1([CH3:2])[C@@H](C)[CH2:3]1 → CC([SiH3])[C:1](C(C)[CH3:3])=[CH2:2] (rearrangement): broken C1–C3, C2–H4; formed C3–H4; ΔE -6.9 ± 0.6 kcal/mol

* * *

C[C@:1]1(F)[C:2](=O)[C@H:3]1[SiH3] → C/[C:1](F)=[CH:3]/[SiH3].[O+]#[C-:2] (retro-[2+1] cycloaddition): broken C1–C2, C2–C3; ΔE -23.8 ± 0.5 kcal/mol

C[C@:1]1([F:2])[C:3](=O)[C@H:4]1[SiH3] → C/[C:1]([C:3](=O)[F:2])=[CH:4]/[SiH3] (rearrangement): broken C1–F2, C3–C4; formed F2–C3; ΔE -40.0 ± 0.5 kcal/mol

C[C@:1]1([F:2])C(=O)[C@H:3]1[SiH3:4] → C[C:1]1=[CH:3]C1=O.[F:2][SiH3:4] (fragmentation): broken C1–F2, C3–Si4; formed F2–Si4; ΔE -19.3 ± 0.5 kcal/mol

C[C@]1(F)C(=[O:1])[C@H:2]1[SiH3:3] → CC1(F)C([O:1][SiH3:3])=[CH:2]1 ([1,3] shift of a group): broken C2–Si3; formed O1–Si3; ΔE -7.3 ± 0.5 kcal/mol

O=C1[C@@H]([SiH3])[C@@:2]1([CH3:1])[F:3] → O=C1C([SiH3])[C:2]1=[CH2:1].[FH:3] (loss of hydrogen fluoride): broken C1–H4, C2–F3; formed F3–H4; ΔE 19.7 ± 0.5 kcal/mol